Calculated reactions and barriers (electronic energies, gas phase; products apart; ±3 kJ/mol)

C[N:1]1C/C(=C(/Cl)[OH:2])C(Cl)C1 → C[NH+:1]1C/C(=C(/Cl)[O-:2])C(Cl)C1 ([1,5] hydrogen shift): broken O2–H3; formed N1–H3; barrier 126 kJ/mol   ΔE 53 kJ/mol

CN1C/C(=C(/Cl)[OH:1])[CH:2]([Cl:3])C1 → CN1CC(C(Cl)=[O:1])=[CH:2]C1.[ClH:3] (loss of hydrogen chloride): broken O1–H4, C2–Cl3; formed Cl3–H4; barrier 168 kJ/mol   ΔE -6 kJ/mol

CN1C/C(=C(\O)Cl)[CH:1]([Cl:2])[CH2:3]1 → CN1C/C(=C(\O)Cl)[CH:1]=[CH:3]1.[ClH:2] (loss of hydrogen chloride): broken C1–Cl2, C3–H4; formed Cl2–H4; barrier 193 kJ/mol   ΔE 42 kJ/mol

CN1C/C(=[C:1](\[OH:2])[Cl:3])C(Cl)C1 → CN1CC(=[C:1]=[O:2])C(Cl)C1.[ClH:3] (loss of hydrogen chloride): broken C1–Cl3, O2–H4; formed Cl3–H4; barrier 207 kJ/mol   ΔE 54 kJ/mol

CN1CC(Cl)/[C:1](=C(\Cl)[OH:2])C1 → CN1C[C@H](Cl)[C@@H:1](C(Cl)=[O:2])C1 ([1,3] hydrogen shift): broken O2–H3; formed C1–H3; barrier 259 kJ/mol   ΔE -73 kJ/mol

O/[C:4](Cl)=C1/C(Cl)C[N:2]([CH3:1])[CH2:3]1 → O[C@H:4](Cl)C([C@@H](Cl)C[N:2]=[CH2:1])=[CH2:3] (rearrangement): broken C1–H5, N2–C3; formed C4–H5; barrier 262 kJ/mol   ΔE 27 kJ/mol

* * *

N[C@:1]12[CH2:2][C@H:3]1[N:4]2CF → N[C:1](=[CH2:2])/[CH:3]=[N:4]/CF (rearrangement): broken C1–N4, C2–C3; barrier 74 kJ/mol   ΔE -220 kJ/mol

N[C@:1]12[CH2:2][C@H:3]1[N:4]2CF → N/[C:1]([CH:3]=[CH2:2])=[N:4]\CF (rearrangement): broken C1–C2, C3–N4; barrier 109 kJ/mol   ΔE -229 kJ/mol

N[C@@:1]12[C@@H]([CH2:2]1)[N:3]2CF → N[C:1]1=[CH:2]C1[NH:3]CF (rearrangement): broken C1–N3, C2–H4; formed N3–H4; barrier 289 kJ/mol   ΔE -71 kJ/mol

N[C@]12C[C@H:1]1[N:2]2[CH2:3]F → NC1(/[N:2]=[CH:3]/F)C[CH2:1]1 (rearrangement): broken C1–N2, C3–H4; formed C1–H4; barrier 312 kJ/mol   ΔE -168 kJ/mol